Computed activation energies (electronic energies, gas phase; ±0.8 kcal/mol)

C=CN(S)C1=NCNN(C)O1

| product | barrier (kcal/mol) | kind |
|---|---|---|
| C=CN(S)/C([O-])=N/C/[NH+]=N/C | 5 | ring opening |
| C=CN(S)/C([O-])=N/C/[NH+]=N\C | 11 | ring opening |